Lowest calculated barriers found (gas phase, no zero-point energy; machine-learned potential, ±1.2 kJ/mol)

reactant: C=C1CCC(O)=C=C1C
product: C=C1CCC(=O)C=C1C
barrier: 88 kJ/mol
reaction energy: -211 kJ/mol

reactant: C=C1CCC(O)=C=C1C
product: CC1=C2C(=O)CCC12C
barrier: 178 kJ/mol
reaction energy: +9 kJ/mol

reactant: C=C1CCC(O)=C=C1C
product: C=CCCC(=O)C#CC
barrier: 296 kJ/mol
reaction energy: -32 kJ/mol

reactant: C=C1CCC(O)=C=C1C
product: C=C(CC)C(C)=C=C=O
barrier: 334 kJ/mol
reaction energy: -42 kJ/mol

* * *

reactant: CC[C@H]1O[C@@]1(C)O
product: CCC(O)C(C)=O
barrier: 146 kJ/mol
reaction energy: -81 kJ/mol

reactant: CC[C@H]1O[C@@]1(C)O
product: CCC(=O)C(C)O
barrier: 203 kJ/mol
reaction energy: -81 kJ/mol

reactant: CC[C@H]1O[C@@]1(C)O
product: C=C(O)C(O)CC
barrier: 223 kJ/mol
reaction energy: -27 kJ/mol

reactant: CC[C@H]1O[C@@]1(C)O
product: C/C=C/C(C)(O)O
barrier: 244 kJ/mol
reaction energy: -50 kJ/mol

reactant: CC[C@H]1O[C@@]1(C)O
product: C/C=C\C(C)(O)O
barrier: 257 kJ/mol
reaction energy: -41 kJ/mol

reactant: CC[C@H]1O[C@@]1(C)O
product: CCCOC(C)=O
barrier: 270 kJ/mol
reaction energy: -117 kJ/mol